[1,3] hydrogen shift, calculated (electronic energies, gas phase; closed-shell steps only)

(reaction energy, barrier; kcal/mol)
[BH3-]C(C=[OH+])CCl → BC(CO)CCl: -15.5 ± 0.4, 1.2 ± 0.4
C=C(/C=N/C)C(=N)C#CO → C=C(/C=N/C)C(=N)C=C=O: -32.0 ± 0.7, 8.1 ± 0.7
CN(S)CC(O)=S → CN(S)CC(=O)S: -3.8 ± 0.5, 31.7 ± 0.5
CCC(C)C/N=C(\C)O → CCC(C)CNC(C)=O: -13.5 ± 0.6, 33.1 ± 0.7
CC(=O)N[C@@H](C)O[C@H](C)Cl → C/C(O)=N\[C@@H](C)O[C@H](C)Cl: +12.3 ± 0.7, 44.3 ± 0.7
CC/C=C(\O)N(N)S → CCCC(=O)N(N)S: -22.2 ± 0.6, 50.6 ± 0.6
C=C1NCCCN1C#N → CC1=NCCCN1C#N: -12.3 ± 0.6, 54.4 ± 0.6
C/C=C1/C=NNC1=O → C/C=C1/C=NN=C1O: +16.0 ± 0.6, 57.5 ± 0.6
OCCC(=S)CO → O/C=C(/S)CCO: +3.2 ± 0.5, 60.3 ± 0.5
C[C@@H]1N=C2NC[C@]2(Cl)SN1 → C[C@H]1NS[C@@]2(Cl)CN=C2N1: +1.4 ± 0.7, 64.8 ± 0.7
C/C=C(/C=N\C)CC=O → C/C=C(/C=N\C)\C=C\O: +3.9 ± 0.6, 66.0 ± 0.6
CS/C(N)=C\O → C[SH+]/C([NH-])=C\O: +62.4 ± 0.4, 67.0 ± 0.4
CC(=O)NS(C)(=O)=O → C=S(=O)(O)NC(C)=O: +43.2 ± 0.6, 67.5 ± 0.6
C[C@@H](N)[C@](C)(O)CO → [CH2-][C@@H]([NH3+])[C@](C)(O)CO: +62.5 ± 0.6, 67.8 ± 0.6
C/N=C(/CO)OC(=O)O → CN/C(=C/O)OC(=O)O: +7.0 ± 0.6, 67.9 ± 0.6
C/C(=C\O)CCCN → CC(C=O)CCCN: -7.6 ± 0.6, 68.8 ± 0.6
CC(=O)NS(C)(=O)=O → C=C(O)NS(C)(=O)=O: +19.0 ± 0.6, 69.3 ± 0.6
CCN(C)C(=N)CO → CC[NH+](C)/C([NH-])=C/O: +47.4 ± 0.6, 71.6 ± 0.6
C=NC1N=CCC1=O → C=NC1N=CC=C1O: +1.8 ± 0.6, 72.8 ± 0.6
CCSC(O)SCC(=O)Cl → CCSC(O)S/C=C(\O)Cl: +15.2 ± 0.7, 74.9 ± 0.7
CN=C=CCCl → C=N/C=C/CCl: -6.2 ± 0.4, 76.0 ± 0.4
CC1=NSCC1(S)Br → C=C1NSCC1(S)Br: +18.2 ± 0.6, 76.3 ± 0.6
N=C1CN=C(O)C1 → NC1=CN=C(O)C1: +3.9 ± 0.5, 77.1 ± 0.5
C[C@@H]1CC2=CC[C@H](C1)N2 → C[C@@H]1CC2=N[C@H](CC2)C1: +8.7 ± 0.6, 79.6 ± 2.1
CN1NCC1=O → CN1NC=C1O: +30.0 ± 0.4, 88.5 ± 0.4